Calculated relative energies of isomers, kcal/mol (gas phase, no zero-point energy; best shapes found)

CC([SiH2]F)C1=CC=CC1 < CC(F)([SiH3])C1=CC=CC1 < CC(F)([SiH3])C1=CCC=C1 < CC(F)([SiH3])C1C=CC=C1 < F[C@@]1([SiH3])C[C@@]12C=CCC2 < C[C@@]1(F)[SiH2][C@@]12C=CCC2
0, 53 ± 1, 54 ± 1, 56 ± 1, 67 ± 1, 70 ± 1

CC/N=N/CC(N)=S < C/C=N/NCC(=N)S < CCN1NCC(=N)S1 ≈ CC/N=N/CC(=N)S ≈ CCN/N=C\C(=N)S
0, 10 ± 1, 12 ± 1, 12 ± 1, 12 ± 1

COC(C#CC=N)C(C)C < COC(=C=C=CN)C(C)C < CO[C@@]1(C#CCN)C[C@@H]1C
0, 4 ± 1, 12 ± 1

N#CC#CCCBr < N#CC(Br)=C1CC1 < N=C=C(Br)C1=CC1 < C=C1CN=C=C1Br < BrC1=NC1=C1CC1
0, 8 ± 1, 46 ± 1, 51 ± 2, 58 ± 1